Calculated relative energies of isomers, kcal/mol (gas phase, electronic energies; best shapes found; ±0.6 kcal/mol)

COB(N)N(C)C=N  0.0
CON(C)B(N)C=N  77.3
CON(C)B1NC1N  113.0

CC(N)(N)C1O[SiH2]CS1  0.0
CSC(=O)C(C)(N)N[SiH3]  17.7
CC(N)(N)C(=O)SC[SiH3]  29.2
CC(N)(N)C(=S)OC[SiH3]  47.2
C[C@]1(N)N[C@]1(O)SC[SiH3]  59.1

CNC(=O)C#N  0.0
C/N=C\C#[N+][O-]  71.4
CN=C=C=NO  91.4
CNC#CN=O  102.2

CC1=NCC(F)(C(Cl)=C=O)C1  0.0
O=C1CC2=NC[C@](F)(C2)[C@@H]1Cl  8.1
C=C1CC(F)(C(Cl)=C=O)CN1  8.9
C=C1CC2(F)CN1C(O)=C2Cl  13.6
O=C1CC2=C[C@](F)(CN2)[C@@H]1Cl  24.3

CC(F)C1=CSCC1  0.0
CC(F)C1=CCSC1  1.3
C=C/C(=C\S)C(C)F  18.2
C=C[C@H](C=S)[C@@H](C)F  21.2

O[N+]1=CCC=[C-]1  0.0
C#CN(O)C=C  1.6
C=C=[N+]([O-])C=C  4.0